Computed reactions and their energies (gas phase, electronic energies; reactants and products apart; machine-learned potential, ±0.6 kcal/mol)

Reactions of BC.c1ccncc1

| product | reaction energy (kcal/mol) | kind |
|---|---|---|
| CBC1C=NC=CC1 | -0.4 | addition |
| Bc1ccncc1.C | -5.5 |  |
| CBC1C=CCN=C1 | -1.8 | addition |
| CBC1C=CCC=N1 | -1.3 | addition |

Reactions of CN=[N+]=[N-].NC(=O)c1ccccn1

| product | reaction energy (kcal/mol) | kind |
|---|---|---|
| CN1N=N[C@@H]2C=NC(C(N)=O)=C[C@@H]21 | +5.8 | [3+2] cycloaddition |
| CN1N=N[C@@H]2C=CC=N[C@@]21C(N)=O | +5.3 | [3+2] cycloaddition |
| CN1N=N[C@@H]2C=C(C(N)=O)N=C[C@@H]21 | +6.9 | [3+2] cycloaddition |
| CN1[C@@H]2C=CC(C(N)=O)=N[C@@H]21.N#N | -27.7 |  |

Reactions of C=CC(=C)C.c1ccncc1

| product | reaction energy (kcal/mol) | kind |
|---|---|---|
| C=C[C@@]1(C)C[C@@H]2C=C[C@H]1C=N2 | +1.3 | [4+2] cycloaddition |
| CC1=CC[C@@H]2C=CN=C[C@@H]2C1 | -10.5 | [4+2] cycloaddition |
| C=CC(=C)CC1C=CC=NC1 | +10.6 | addition |
| CC(C)=CCc1cccnc1 | -23.1 | addition |
| C/C=C(\C)Cc1cccnc1 | -22.9 | addition |

Reactions of F.FCc1ccccn1

| product | reaction energy (kcal/mol) | kind |
|---|---|---|
| FCC1=CC=CC(F)N1 | +9.8 | addition |
| FCC1=CC(F)CC=N1 | +19.0 | addition |
| FCC1(F)CC=CC=N1 | +16.1 | addition |
| FCC1(F)C=CCC=N1 | +17.3 | addition |
| FCC1=NC(F)C=CC1 | +18.2 | addition |
| FCC1=CCC(F)C=N1 | +21.2 | addition |
| FC[C@@H]1N=CC=C[C@H]1F | +21.8 | addition |
| FCC1=NCC=CC1F | +22.4 | addition |